Calculated relative energies of isomers, kJ/mol (electronic energies, gas phase; best shapes found; ±1.5 kJ/mol)

| isomer | energy |
|---|---|
| CC1(C)CCCCC1=O | 0 |
| CC[C@@]1(C)C[C@@H](C)C1=O | 86 |
| C=CC(=O)C(C)(C)CC | 87 |
| C=C=C(O)C(C)(C)CC | 188 |